Computed reactions and their energies (gas phase, no zero-point energy; products apart; closed-shell steps only; machine-learned potential, ±0.6 kcal/mol)

reaction, reaction energy (kcal/mol)
CCC(C)(Cl)/C(O)=C/N>>C/C(Cl)=C(/O)CN.C=C  30.9
CCC(C)(Cl)/C(O)=C/N>>CC[C@](C)(Cl)[C@H](O)C=N  3.8
CCC(C)(Cl)/C(O)=C/N>>CCC(C)(Cl)C(=O)C=N.[H][H]  28.6